Computed barriers for different R in [R]CC(=N)OC[SiH3] (electronic energies, gas phase; closed-shell steps only; lowest routes found; from a machine-learned potential, ±0.6 kcal/mol)

R = trifluoromethyl: N=C(CC(F)(F)F)OC[SiH3] → N#CCC(F)(F)F.OC[SiH3]

barrier, kcal/mol
CCCC(=N)OC[SiH3] → CCCC#N.OC[SiH3]: 62.8
N=C(Cc1ccccc1)OC[SiH3] → N#CCc1ccccc1.OC[SiH3]: 66.4
N=C(CC(F)(F)F)OC[SiH3] → N#CCC(F)(F)F.OC[SiH3]: 67.6
CN(C)CC(=N)OC[SiH3] → CN(C)CC#N.OC[SiH3]: 69.3
N=C(CC(=O)O)OC[SiH3] → N#CCC(=O)O.OC[SiH3]: 70.7